Calculated reactions (gas phase, no zero-point energy; relative to separate molecules)

reaction, barrier (kJ/mol)
C=CC(=O)CC=O.CNC>>CN(C)C/C=C(\O)CC=O,32 ± 3
C=CC(=O)CC=O.CNC>>C=CC(O)(CC=O)N(C)C,100 ± 3
C=CC(=O)CC=O.CNC>>CC(C(=O)CC=O)N(C)C,191 ± 3
C=CC(=O)CC=O.CNC>>CNCC/C=C(\O)CC=O,223 ± 3
CC(=O)/C=C/c1ccc(Cl)cc1.CNC>>CN(C)C(C)(O)/C=C/c1ccc(Cl)cc1,123 ± 4
C=C/C=C/C(C)=O.CNC>>C=C/C=C/C(C)(O)N(C)C,123 ± 3
C=C/C=C/C(C)=O.CNC>>C=CC=C.CC(=O)N(C)C,271 ± 3
CC(=O)/C=C/[N+](=O)[O-].CNC>>C=[NH+]C.CC(=O)/C=C/N([O-])O,158 ± 9